Loss of carbon monoxide, calculated (gas phase, electronic energies; products apart; closed-shell steps only; machine-learned potential)

(barrier, reaction energy; kcal/mol)
C=C1CC(F)BC(=O)O1>>C=C1CC(F)BO1.[C-]#[O+]  6.2 ± 0.6  -26.6 ± 0.7
O=CC(C=S)(CCF)N=O>>O=N/C(=C/S)CCF.[C-]#[O+]  30.8 ± 0.7  -12.8 ± 0.7
N[C@@H]1C(=O)S[C@H]1F>>N=CC(F)S.[C-]#[O+]  39.1 ± 0.5  15.0 ± 0.5
C=COC#CC(=O)[SiH3]>>C=COC#C[SiH3].[C-]#[O+]  43.6 ± 0.6  -13.4 ± 0.6
C[C@@H](O)[Si@](O)(F)C=O>>C[C@@H](O)[Si@H](O)F.[C-]#[O+]  45.8 ± 0.6  -1.3 ± 0.6
C[SiH]1CNC1=O>>C[SiH]1CN1.[C-]#[O+]  48.3 ± 0.5  19.3 ± 0.4
CCC1(OC)CSC1=O>>CCC1(OC)CS1.[C-]#[O+]  51.9 ± 0.7  14.6 ± 0.6
B/C=C/C=O>>BC=C.[C-]#[O+]  63.6 ± 0.3  2.3 ± 0.3
CC1=COC(C)(C)C1OC=O>>CC1=COC(C)(C)C1O.[C-]#[O+]  71.9 ± 0.5  12.2 ± 0.4
C[SiH]1CNC1=O>>C[SiH2]C=N.[C-]#[O+]  75.7 ± 0.4  18.9 ± 0.4
N#CC#CC1(C=O)CC1>>N#CC#CC1CC1.[C-]#[O+]  80.2 ± 0.6  2.1 ± 0.6
C[C@@H]1OC[C@](C)(F)[C@H](C)C1=O>>C[C@@H]1OC[C@](C)(F)[C@@H]1C.[C-]#[O+]  94.6 ± 2.1  6.8 ± 0.8